Computed reactions and barriers (electronic energies, gas phase; products apart, ions in contact; closed-shell steps only)

CC1CCN=C1[N:3](C)[CH2:2][CH3:1]>>CC1CCN=C1[NH:3]C.[CH2:1]=[CH2:2]
broken C1–H4, C2–N3; formed N3–H4
Ea = 78.9 ± 0.7 kcal/mol   ΔE = 20.5 ± 0.7 kcal/mol

CCN(C)C1=N[CH2:1]C[CH:2]1[CH3:3]>>CCN(C)C1=[CH:2]C[CH:1]=N1.[CH4:3]
broken C1–H4, C2–C3; formed C3–H4
Ea = 85.0 ± 0.7 kcal/mol   ΔE = 22.2 ± 0.7 kcal/mol

CCN(C)C1=N[CH2:1][CH2:2][CH:3]1C>>CCN(C)C(N=[CH2:1])=[C:3](C)[CH3:2]
broken C1–C2, C3–H4; formed C2–H4
Ea = 103.3 ± 0.8 kcal/mol   ΔE = 30.3 ± 0.7 kcal/mol

CC1CCN=[C:3]1[N:2](C)[CH2:1]C>>C/[CH:1]=[N:2]\C.CC1CCN=[CH:3]1
broken C1–H4, N2–C3; formed C3–H4
Ea = 103.8 ± 2.1 kcal/mol   ΔE = 27.9 ± 0.7 kcal/mol

CCN(C)[C:1]1=N[CH2:2][CH2:3][CH:4]1C>>CCN(C)[CH:1](N=[CH2:2])[C:4](C)=[CH2:3]
broken C2–C3, C4–H5; formed C1–H5
Ea = 106.6 ± 0.7 kcal/mol   ΔE = 35.7 ± 0.7 kcal/mol


F[B-](F)(F)[OH+:1]CC1[CH2:2][O:3]1>>F[B-](F)(F)[O+:1]1CC([OH:3])[CH2:2]1
broken O1–H4, C2–O3; formed O1–C2, O3–H4
Ea = 54.8 ± 0.7 kcal/mol   ΔE = -2.5 ± 0.6 kcal/mol

F[B-](F)(F)[OH+:1]C[CH:2]1O[CH2:3]1>>F[B-](F)(F)[O+:1]1C[CH:2]1O[CH3:3]
broken O1–H4, C2–C3; formed O1–C2, C3–H4
Ea = 59.3 ± 0.7 kcal/mol   ΔE = 6.2 ± 0.6 kcal/mol

F[B-:3](F)([OH+:2][CH2:1]C1CO1)[F:4]>>C1OC1[CH2:1][F:4].F[B:3](F)[OH:2]
broken C1–O2, B3–F4; formed C1–F4
Ea = 61.5 ± 0.7 kcal/mol   ΔE = 27.2 ± 0.7 kcal/mol

F[B-:5](F)([OH+:2][CH2:1][CH:3]1O[CH2:4]1)[F:6]>>F[B:5](F)[OH:2].O([CH:3]=[CH2:1])[CH2:4][F:6]
broken C1–O2, C3–C4, B5–F6; formed C4–F6
Ea = 63.3 ± 0.7 kcal/mol   ΔE = 16.2 ± 0.7 kcal/mol

F[B-](F)(F)[OH+]C[CH:1]1[CH2:2][O:3]1>>F[B-](F)(F)[OH+]C[C:1]([CH3:2])=[O:3]
broken C1–H4, C2–O3; formed C2–H4
Ea = 69.4 ± 2.2 kcal/mol   ΔE = -28.9 ± 0.6 kcal/mol

F[B-](F)(F)[OH+][CH2:1][CH:2]1C[O:3]1>>F[B-](F)(F)[OH+]/[CH:1]=[CH:2]\C[OH:3]
broken C1–H4, C2–O3; formed O3–H4
Ea = 73.2 ± 0.6 kcal/mol   ΔE = -13.0 ± 0.7 kcal/mol


CC[C@:1]1([SH:2])[C@@H](NS)C[S:3]1>>CC[C:1](C(C[SH:3])NS)=[S:2]
broken C1–S3, S2–H4; formed S3–H4
Ea = 38.0 ± 0.6 kcal/mol   ΔE = 2.4 ± 0.7 kcal/mol

CC[C@@:1]1(S)SC[C@@H:2]1[NH:3][SH:4]>>CC[C:1](=[SH+])SC[CH:2]=[NH:3].[SH-:4]
broken C1–C2, N3–S4
Ea = 63.8 ± 2.1 kcal/mol   ΔE = 56.0 ± 2.1 kcal/mol

CC[C@@:1]1([SH:2])SC[C@@H:3]1NS>>CC[C:1](SC[CH2:3]NS)=[S:2]
broken C1–C3, S2–H4; formed C3–H4
Ea = 66.8 ± 0.7 kcal/mol   ΔE = -4.7 ± 0.6 kcal/mol

CC[C@@:1]1(S)[S:2][CH2:3][C@@H:4]1NS>>CC/[C:1](S)=[CH:4]/NS.[S:2]=[CH2:3]
broken C1–S2, C3–C4
Ea = 69.9 ± 2.1 kcal/mol   ΔE = 28.9 ± 0.7 kcal/mol

CC[C@@]1(S)S[CH2:1][C@@H:2]1[NH:3]S>>CCC(S)(S[CH3:1])/[CH:2]=[N:3]/S
broken C1–C2, N3–H4; formed C1–H4
Ea = 93.5 ± 0.7 kcal/mol   ΔE = 0.6 ± 0.6 kcal/mol